Easiest reactions found, calculated (gas phase, no zero-point energy; reactants and products apart; machine-learned potential, ±0.8 kcal/mol)

{"reactant": "C=C=C1NC1=O.FC(Cl)N=S", "reactions_kcal_mol": [{"product": "C=C1C(=C=O)NSN1C(F)Cl", "barrier": -2.7, "reaction_energy": -70.4}]}

{"reactant": "NC(CCl)NS.NC1=NCCC1", "reactions_kcal_mol": [{"product": "N.NC(CCl)N(S)C1=NCCC1", "barrier": 53.8, "reaction_energy": -2.9}, {"product": "N[C@H](NS)[C@H](Cl)[C@@]1(N)CCCN1", "barrier": 57.4, "reaction_energy": -5.3, "type": "addition"}, {"product": "N.SNC(CCl)NC1=NCCC1", "barrier": 62.9, "reaction_energy": -1.0}]}